[1,3] hydrogen shift, calculated (electronic energies, gas phase; closed-shell steps only; ±2 kJ/mol)

(barrier, reaction energy; kJ/mol)
- PC1=C=C(S)CCS1 → PC1=CC(=S)CCS1: 103, -166
- C/C(S)=C\C(C)(C)C → CC(=S)CC(C)(C)C: 219, -25
- N=C1CCC2=C1CCO2 → NC1=CCC2=C1CCO2: 304, 42
- C=COC(C#N)S/C(C)=C\S → C=CO[C@H](C#N)S[C@@H](C)C=S: 268, 3
- C#CC(Cl)C(=C)NO → C#CC(Cl)/C(C)=N\O: 232, -60
- O=C1[C@@H](F)CC[C@H]1P → OC1=C(P)CCC1F: 311, 12
- C=NCC(N)=C=CC → C=NCC(=N)/C=C/C: 208, -77
- CC(=N)C(C)COCl → C=C(N)C(C)COCl: 293, 16
- CCC(F)C(=N)O → CCC(F)C(N)=O: 147, -52
- C=CC(=O)C(N)N → C=C=C(O)C(N)N: 313, 99